Calculated relative energies of isomers, kcal/mol (electronic energies, gas phase; best shapes found; machine-learned potential, ±0.7 kcal/mol)

C[C@@]12N[C@@H]1OCC2=O < C=C1ON[C@@H]2O[C@]12C < CC1=C2COC1NO2
0.0, 40.6, 103.3

CO[C@H](SCOC=O)[C@@H](C)S < CO[C@@H]1SCO[C@@H](S)O[C@@H]1C < CO[C@H](SCOC=S)[C@@H](C)O < CO[C@@H](C)[C@H]1O[C@H](S)OCS1 < C=C[C@H](OC)SCO[C@H](O)S < CO/C=C(/C)OC(S)OCS
0.0, 11.4, 14.7, 16.4, 27.7, 29.4

CC(=N)OC(N)N < C/N=C/OC(N)N < N=CCOC(N)N < NC(N)OC1CN1
0.0, 11.8, 21.8, 33.8

NOC1=N[C@@H]([C@H](O)CO)C1 < NO[C@@]12C[C@@H](N1)[C@H](O)CO2 < CO[C@]1(ON)C[C@H](C=O)N1
0.0, 1.2, 3.7